Substituent effects on [R]C=C=O with aniline (addition), computed (gas phase, no zero-point energy; relative to separate molecules; lowest routes found; from a machine-learned potential, ±4 kJ/mol)

R = hydroxymethyl: Nc1ccccc1.O=C=CCO → N=C1C=CC=CC1C(=O)CCO

R,barrier / kJ/mol,reaction energy / kJ/mol
trifluoromethoxy,92,-54
chloro,101,-32
methylthio,122,-2
carbamoyl,136,+9
H,144,-1
hydroxymethyl,156,-11
allyl,160,-6
amino,173,-24
cyano,194,0